Calculated reaction energies (electronic energies, gas phase; reactants and products apart; closed-shell steps only; ±0.7 kcal/mol)

reactant: C=C/C=N/C(C)(C)[CH:1]([CH3:2])[OH:3]
product: C=C/C=N/C(C)(C)[CH:1]=[CH2:2].[OH2:3]
bonds: broken C1-O3, C2-H4; formed O3-H4
reaction energy: 17 kcal/mol

reactant: CC(O)C(C)(/[N:2]=C/C=[CH2:1])[CH3:3]
product: C[C@H](O)[C@@]1(C)[N:2](/C=C/[CH3:1])[CH2:3]1
bonds: broken C3-H4; formed C1-H4, N2-C3
reaction energy: 17 kcal/mol

reactant: C=C/C=N/C(C)(C)[CH:1]([CH3:2])[OH:3]
product: C=C/C=N/C(C)(C)[CH:1]=[O:3].[CH4:2]
bonds: broken C1-C2, O3-H4; formed C2-H4
reaction energy: 14 kcal/mol

reactant: CC(O)C(C)(C)/N=[CH:3]/[CH:2]=[CH2:1]
product: CC(O)C(C)(C)[N+]#[C-:3].[CH:1]#[CH:2].[H:4][H:5]
bonds: broken C1-H4, C2-C3, C3-H5; formed H4-H5
reaction energy: 74 kcal/mol


reactant: N[C:1]1=[C:2]=NSN1.O/[CH:4]=C(\Cl)N=[O:3]
product: N[C@:1]12NSN=[C:2]1[C@H:4](O)C(Cl)=N[O:3]2
bonds: formed C1-O3, C2-C4
reaction energy: -64 kcal/mol


reactant: C=C(F)C(C)/C(=N/C#[CH:1])[SH:2]
product: C=C(F)C(C)C(N=C=[CH2:1])=[S:2]
bonds: broken S2-H3; formed C1-H3
reaction energy: -8 kcal/mol

reactant: CC(/[C:2](S)=N/C#[CH:1])[C:3](F)=[CH2:4]
product: C[C@@H]1[C@@:2]2(S)N=C=[CH:1][CH2:4][C@@:3]12F
bonds: formed C1-C4, C2-C3
reaction energy: 18 kcal/mol


reactant: C[C:2]1=C(/N=C(/N)[CH3:1])C1
product: C[CH:2]1C/C1=N/C(N)=[CH2:1]
bonds: broken C1-H3; formed C2-H3
reaction energy: -1 kcal/mol

reactant: CC1=C(/[N:2]=C(\C)[NH2:1])C1
product: CC1=C([NH:2]C(C)=[NH:1])C1
bonds: broken N1-H3; formed N2-H3
reaction energy: 0 kcal/mol

reactant: CC1=C(/N=[C:1](\C)N)[CH2:2]1
product: CC1=[CH:2]C/1=N\[CH:1](C)N
bonds: broken C2-H3; formed C1-H3
reaction energy: 11 kcal/mol

reactant: C[C:3]1=C(/N=[C:2](/N)[CH3:1])C1
product: C[C@@:3]12CC1=N[C@H:2](N)[CH2:1]2
bonds: broken C1-H4; formed C1-C3, C2-H4
reaction energy: 12 kcal/mol

reactant: CC1=C(/N=[C:2](\[CH3:1])[NH2:3])C1
product: CC1=C(N=[C:2]=[NH:3])C1.[CH4:1]
bonds: broken C1-C2, N3-H4; formed C1-H4
reaction energy: 24 kcal/mol